Addition: 7 computed examples (gas phase, no zero-point energy; relative to separate molecules; closed-shell steps only; machine-learned potential)

(barrier, reaction energy; kJ/mol)
N#C[C@H]1C[C@@H]1O.NC1=C(O)C1Cl | N=C1[C@H](Cl)[C@]1(O)C(=N)[C@H]1C[C@@H]1O | 138 ± 4 | -54 ± 4
C#CC.C=C(N)C(N)=O | C=C(N)C(=N)O/C=C/C | 186 ± 3 | -51 ± 3
CC(CO)SN.OCN=S | CC(COSNCO)SN | 130 ± 3 | -116 ± 3
C=NC(C)=C=O.CC(P)N(C)C | C/N=C(/C)C(=O)CC(P)N(C)C | 218 ± 4 | -136 ± 4
C#COC#CO.C=[B-](S)C#[O+] | C#C[O+]=C=C(O)C[B-](S)=C=O | 33 ± 3 | -81 ± 9
C#CCC#N.N#CC(=S)SN | C#CC=C=NSC(C#N)SN | 181 ± 4 | +71 ± 3
C=C1CC(S)C1.CC(F)(F)CN | CC(F)(F)CN[C@@]1(C)C[C@@H](S)C1 | 235 ± 4 | -91 ± 4